Reactions found by calculation (gas phase, no zero-point energy; reactants and products apart; machine-learned potential, ±0.6 kcal/mol)

CC(O)[N:1]([OH:2])[CH2:3][SiH3:4] → CC(O)[N:1]=[CH2:3].[OH:2][SiH3:4] (fragmentation): broken N1–O2, C3–Si4; formed O2–Si4; barrier 31.6 kcal/mol, reaction energy -42.2 kcal/mol

CC(O)[N:1]([OH:2])[CH2:3][SiH3] → CC(O)/[N:1]=[CH:3]/[SiH3].[OH2:2] (loss of water): broken N1–O2, C3–H4; formed O2–H4; barrier 55.5 kcal/mol, reaction energy -20.2 kcal/mol

C[CH:1]([OH:2])[N:3]([OH:4])[CH2:5][SiH3:6] → C[CH:1]=[O:2].[N:3](=[CH2:5])[SiH3:6].[OH2:4] (fragmentation): broken C1–N3, O2–H7, N3–O4, C5–Si6; formed N3–Si6, O4–H7; barrier 58.5 kcal/mol, reaction energy -15.9 kcal/mol

C[CH:1](O)[N:2](C[SiH3])[OH:3] → C/[C:1](O)=[N:2]\C[SiH3].[OH2:3] (loss of water): broken C1–H4, N2–O3; formed O3–H4; barrier 61.8 kcal/mol, reaction energy -32.3 kcal/mol

CC(O)[N:1]([OH:2])[CH2:3][SiH3] → CC(O)[N:1]=[O:2].[SiH3][CH3:3] (fragmentation): broken N1–C3, O2–H4; formed C3–H4; barrier 98.3 kcal/mol, reaction energy +17.4 kcal/mol

---

C=N[C:3]#[N:4].S1C(=[CH2:1])C1=[O:2] → C=N[C:3]1=[N:4][CH2:1]C2=C(S2)[O:2]1 ([4+2] cycloaddition): formed C1–N4, O2–C3; barrier 36.2 kcal/mol, reaction energy +21.6 kcal/mol

---

CC(C/[O+]=C(/CB(O)O)[OH:1])=[O:2] → CC(COC(CB(O)O)=[O:1])=[OH+:2] ([1,6] hydrogen shift): broken O1–H3; formed O2–H3; barrier 5.2 kcal/mol, reaction energy -2.1 kcal/mol

CC(C/[O+]=[C:1](\O)CB(O)O)=[O:2] → CC1=[O+:2][C:1](O)(CB(O)O)OC1 (ring closure (ring of 5)): formed C1–O2; barrier 13.3 kcal/mol, reaction energy +8.4 kcal/mol

OB(O)C/C(O)=[O+]/CC([CH3:1])=[O:2] → OB(O)C/C(O)=[O+]/CC(=[CH2:1])[OH:2] ([1,3] hydrogen shift): broken C1–H3; formed O2–H3; barrier 72.3 kcal/mol, reaction energy +9.5 kcal/mol

---

O=C=N/[N:1]=C\[CH2:2][CH2:3][OH:4] → O=C=N[NH:1]C=[CH2:2].[CH2:3]=[O:4] (loss of formaldehyde): broken C2–C3, O4–H5; formed N1–H5; barrier 49.5 kcal/mol, reaction energy +29.8 kcal/mol

O=[C:1]=N/N=C\[CH2:2]CO → O=[CH:1]/N=N\C=[CH:2]\CO ([1,5] hydrogen shift): broken C2–H3; formed C1–H3; barrier 53.3 kcal/mol, reaction energy +28.0 kcal/mol

O=[C:1]=N/N=[CH:2]\CC[OH:3] → O=[C:1]1N=N[CH2:2]CC[O:3]1 (rearrangement): broken O3–H4; formed C1–O3, C2–H4; barrier 54.5 kcal/mol, reaction energy +0.2 kcal/mol

O=C=N/[N:1]=[CH:2]\CC[OH:3] → O=C=N[NH:1][CH:2]1CC[O:3]1 (rearrangement): broken O3–H4; formed N1–H4, C2–O3; barrier 67.5 kcal/mol, reaction energy +15.3 kcal/mol

O=[C:1]=N/N=C\[CH2:2][CH2:3]O → O=[C:1](/N=N\C=[CH2:2])[CH2:3]O ([1,5] shift of a group): broken C2–C3; formed C1–C3; barrier 69.2 kcal/mol, reaction energy +21.5 kcal/mol

O=C=[N:1]/[N:2]=[CH:3]\CCO → O=C=[N:1][C:3](CCO)=[NH:2] (rearrangement): broken N1–N2, C3–H4; formed N1–C3, N2–H4; barrier 75.2 kcal/mol, reaction energy -30.7 kcal/mol